O=C/C=C\CCl with 8 partners: lowest computed barriers found (gas phase, electronic energies; relative to separate molecules; ±3 kJ/mol)

| partner | products | barrier (kJ/mol) | reaction energy (kJ/mol) |
|---|---|---|---|
| nitrone | CN1COC(/C=C\CCl)O1 | 32 | -71 |
| hydrazine | NNC(/C=C\O)CCl | 50 | -77 |
| hydroxyborane | O=CC(BO)CCCl | 56 | -147 |
| methyl azide | CN1N=N[C@@H](C=O)[C@H]1CCl | 59 | -110 |
| 1-methoxybutadiene | CO[C@@H]1C=CC[C@H](CCl)[C@@H]1C=O | 66 | -168 |
| pyrrole | ClC[C@@H]1C=CO[C@H]2C=CN[C@H]21 | 82 | -24 |
| phenol | O=C[C@@H]1[C@H]2C=C[C@](O)(C=C2)[C@@H]1CCl | 128 | +21 |
| phosphine | O/C=C\C(P)CCl | 154 | -72 |